Isomers by computed energy, kJ/mol (gas phase, electronic energies; best shapes found; ±2 kJ/mol)

C=NC(=N)C1=COCC1 < C=NC(=N)/C(C=O)=C/C < C=C/C(=C\O)C(=N)N=C < CC=C=COCN=C=N
0, 9, 30, 124

B1NCCCCO1 < C=CCCNBO < OCC1BNCC1 < B=NCCCCO < C=NBC(C)CO
0, 16, 113, 210, 216

CCC[Si](C)(Cl)CC < CCC[C@H](C)[Si@H](C)Cl < CCC[Si@H](C)[C@H](C)Cl
0, 45, 175

C=C1NSC(=C)N1 < C#CNC(=S)CN < C#C/N=C(/C)SN < C#CNC(=C)SN < NSC1=[NH+][C-]=CC1 < C#CNC(C)=S=N
0, 54, 96, 131, 169, 220